Easiest reactions found, calculated (gas phase, no zero-point energy; products apart; closed-shell steps only)

Reactant: C[C@H]1CC[C@@H]1C(Cl)=C=O
Product: CC1C=C(Cl)C(=O)CC1
Barrier: 253 ± 3 kJ/mol
Reaction energy: -152 ± 3 kJ/mol

Reactant: C[C@H]1CC[C@@H]1C(Cl)=C=O
Product: CC1=CCC1.OC#CCl
Barrier: 328 ± 3 kJ/mol
Reaction energy: 261 ± 3 kJ/mol

Reactant: C[C@H]1CC[C@@H]1C(Cl)=C=O
Product: CC1C=CC1.OC#CCl
Barrier: 329 ± 3 kJ/mol
Reaction energy: 273 ± 3 kJ/mol


Reactant: C=NCN(N)/C=C(/C)OCO
Product: C=NC/N=C/C(C)=O.C=O.N
Barrier: 150 ± 3 kJ/mol
Reaction energy: -15 ± 3 kJ/mol

Reactant: C=NCN(N)/C=C(/C)OCO
Product: C=NCN(N)CC(C)=O.C=O
Barrier: 167 ± 3 kJ/mol
Reaction energy: 26 ± 3 kJ/mol

Reactant: C=NCN(N)/C=C(/C)OCO
Product: C/C(=C/N1CNCN1)OCO
Barrier: 221 ± 3 kJ/mol
Reaction energy: -45 ± 3 kJ/mol

Reactant: C=NCN(N)/C=C(/C)OCO
Product: C=NCN([NH3+])/[C-]=C(/C)OCO
Barrier: 298 ± 3 kJ/mol
Reaction energy: 286 ± 3 kJ/mol

Reactant: C=NCN(N)/C=C(/C)OCO
Product: C=N[CH-]N([NH3+])/C=C(/C)OCO
Barrier: 305 ± 3 kJ/mol
Reaction energy: 286 ± 3 kJ/mol

Reactant: C=NCN(N)/C=C(/C)OCO
Product: C=C=CN(N)CN=C.OCO
Barrier: 371 ± 3 kJ/mol
Reaction energy: 133 ± 3 kJ/mol


Reactant: C=C1CB[C@H]2B[C@@H]12
Product: C=C1BC=CBC1
Barrier: 111 ± 2 kJ/mol
Reaction energy: -81 ± 2 kJ/mol

Reactant: C=C1CB[C@H]2B[C@@H]12
Product: BC1=CC(=C)CB1
Barrier: 215 ± 2 kJ/mol
Reaction energy: -51 ± 2 kJ/mol

Reactant: C=C1CB[C@H]2B[C@@H]12
Product: BC1=CBCC1=C
Barrier: 218 ± 2 kJ/mol
Reaction energy: -39 ± 2 kJ/mol


Reactant: CC1[S+](/N=C\[S-])C1(Br)ON
Product: C[C@H]1SN=CS[C@]1(Br)ON
Barrier: 52 ± 3 kJ/mol
Reaction energy: -155 ± 3 kJ/mol


Reactant: CN1C(=S)CC=C1O
Product: CN1C(O)=C[C@H]2S[C@H]21
Barrier: 175 ± 2 kJ/mol
Reaction energy: 65 ± 2 kJ/mol

Reactant: CN1C(=S)CC=C1O
Product: C[N+]1=C(O)C=CC1[S-]
Barrier: 180 ± 2 kJ/mol
Reaction energy: 100 ± 3 kJ/mol

Reactant: CN1C(=S)CC=C1O
Product: C[N+]1=C(O)CC=C1[S-]
Barrier: 204 ± 2 kJ/mol
Reaction energy: 83 ± 2 kJ/mol

Reactant: CN1C(=S)CC=C1O
Product: CN1C(=O)CCC1=S
Barrier: 233 ± 2 kJ/mol
Reaction energy: -104 ± 2 kJ/mol

Reactant: CN1C(=S)CC=C1O
Product: CNC(=S)CC=C=O
Barrier: 270 ± 2 kJ/mol
Reaction energy: 46 ± 2 kJ/mol


Reactant: O=C=COC1(O)CC1
Product: C=O.O=C1CC1.[C-]#[O+]
Barrier: 188 ± 1 kJ/mol
Reaction energy: 39 ± 1 kJ/mol

Reactant: O=C=COC1(O)CC1
Product: O=C1CC1.O=CC=O
Barrier: 208 ± 2 kJ/mol
Reaction energy: 37 ± 1 kJ/mol

Reactant: O=C=COC1(O)CC1
Product: C#COCCC(=O)O
Barrier: 210 ± 2 kJ/mol
Reaction energy: -68 ± 2 kJ/mol

Reactant: O=C=COC1(O)CC1
Product: O=C1CC1.O=C=CO
Barrier: 218 ± 1 kJ/mol
Reaction energy: 110 ± 1 kJ/mol

Reactant: O=C=COC1(O)CC1
Product: CCC(=O)OC=C=O
Barrier: 243 ± 1 kJ/mol
Reaction energy: -164 ± 1 kJ/mol

Reactant: O=C=COC1(O)CC1
Product: O=CC=O.OC1=CC1
Barrier: 277 ± 2 kJ/mol
Reaction energy: 130 ± 1 kJ/mol


Reactant: CC1(Cl)CC(F)=C(CN)C1
Product: CC1=CC(CN)=C(F)C1.Cl
Barrier: 214 ± 3 kJ/mol
Reaction energy: 71 ± 3 kJ/mol

Reactant: CC1(Cl)CC(F)=C(CN)C1
Product: CC1=CC(F)=C(CN)C1.Cl
Barrier: 215 ± 3 kJ/mol
Reaction energy: 64 ± 3 kJ/mol

Reactant: CC1(Cl)CC(F)=C(CN)C1
Product: NCC1=C(F)CC(CCl)C1
Barrier: 297 ± 3 kJ/mol
Reaction energy: 12 ± 3 kJ/mol

Reactant: CC1(Cl)CC(F)=C(CN)C1
Product: C[C@]1(Cl)C[C@@]2(CN)[C@@H]1[C@H]2F
Barrier: 353 ± 3 kJ/mol
Reaction energy: 124 ± 3 kJ/mol

Reactant: CC1(Cl)CC(F)=C(CN)C1
Product: CC1(Cl)CC=C(F)C1.[CH]N
Barrier: 358 ± 3 kJ/mol
Reaction energy: 252 ± 3 kJ/mol

Reactant: CC1(Cl)CC(F)=C(CN)C1
Product: CC1(Cl)C=C=C(CN)C1.F
Barrier: 452 ± 3 kJ/mol
Reaction energy: 302 ± 3 kJ/mol


Reactant: CCC#CC(F)=C=N
Product: CCC=C=C(F)C#N
Barrier: 215 ± 2 kJ/mol
Reaction energy: -107 ± 2 kJ/mol

Reactant: CCC#CC(F)=C=N
Product: CC=C=C=C(F)[C]N
Barrier: 220 ± 3 kJ/mol
Reaction energy: 93 ± 2 kJ/mol

Reactant: CCC#CC(F)=C=N
Product: CCC#CC1(F)C=N1
Barrier: 255 ± 2 kJ/mol
Reaction energy: 26 ± 2 kJ/mol

Reactant: CCC#CC(F)=C=N
Product: CC=C=C=C=C=N.F
Barrier: 333 ± 2 kJ/mol
Reaction energy: 67 ± 3 kJ/mol